Isomers by computed energy, kcal/mol (gas phase, no zero-point energy; best shapes found; from a machine-learned potential, ±0.6 kcal/mol)

isomer,energy
C[C@H](N)[C@H]1N=CC=C1CF,0
C/C(N)=C1\NCC=C1CF,5
CC1=NC(C(C)N)=C1CF,52
C[C@H](N)[C@@]12CN1C=C2CF,53
C[C@H](N)C1=C(CF)[C@H]2CN12,54

---

isomer,energy
CC/C(C)=N/P1CC1CCl,0
CC/C(C)=N/P/C=C\CCl,7
CC[C@]1(C)N=[PH]=C[C@@H]1CCl,32

---

isomer,energy
CC[C@H]1CCC[C@H]1PC,0
CCC(CC)/C(C)=P\C,10
C=C(PC)C(CC)CC,14

---

isomer,energy
C=C(N)C(N)(F)CF,0
CC(=N)C(N)(F)CF,1
N/C(CF)=C(\N)CF,7

---

isomer,energy
NCNC=C=S,0
NCC1NC1=S,3
N=C[C]SCN,29
NCSC1=CN1,44

---

isomer,energy
CC1N=C(S)CB1Br,0
CC1=[NH+]C(=S)C[BH-]1Br,1
CC1=NC(=[SH+])C[BH-]1Br,19
CC1=NC(S)(Br)CB1,35

---

isomer,energy
C=CC1=C(C)CCCO1,0
C=C(C)/C=C/CCC=O,4
C=C/C=C(/C)CCC=O,5
C=C[C@H]1O[C@@H](C)C=C1C,5
C=C/C=C(\C)CCC=O,6
C=COC(C=C)C(=C)C,26

---

isomer,energy
C=NC(C)(N)CCSN,0
CN1NSCCC1(C)N,10
CCSNN(C)C(C)=N,14
CN1[NH+]([S-])CCC1(C)N,21
C=CC(C)(N)N(C)NS,32

---

isomer,energy
CP1[C@H]2BON[C@]1(C)CO2,0
CP1C2OCC1(C)[NH+]1O[BH-]21,8
CC1=P2(C)NOBC2OC1,23

---

isomer,energy
O=C1COC(=O)C1S,0
O=C1OCC(O)C1=S,10
COC(=O)C(=S)C=O,20
O=CCOC(=O)C=S,22
O=C1OC(CO)C1=S,25
O=C=C(S)C(O)C=O,28
O=CC(=S)C(O)C=O,29
O=CCOC(O)=C=S,55